Computed reactant, transition state and product (gas phase, electronic energies; ±3 kJ/mol)

C[C@@H]1C(=N)[C@@H]1C(C)(C)N → CC(C)=C1C(=N)C1C.N (loss of ammonia)

23
reactant, positions in Å
C 2.014 -1.054 -0.905
C 0.567 -1.466 -1.012
C -0.416 -0.644 -1.707
N -0.649 -0.065 -2.806
C -0.644 -0.803 -0.264
C -0.596 0.335 0.751
C 0.190 -0.111 1.978
C -0.004 1.626 0.186
N -1.991 0.529 1.177
H 2.472 -1.457 -0.003
H 2.132 0.026 -0.900
H 2.564 -1.436 -1.764
H 0.419 -2.536 -1.098
H -1.470 0.534 -2.722
H -1.380 -1.547 0.021
H 0.123 0.644 2.763
H 1.241 -0.257 1.734
H -0.217 -1.043 2.365
H -0.034 2.398 0.955
H 1.031 1.511 -0.129
H -0.579 1.975 -0.672
H -2.037 1.290 1.845
H -2.555 0.813 0.383

23
transition state, 253 kJ/mol above the reactant
C 2.022 -1.208 -0.878
C 0.564 -1.608 -0.951
C -0.335 -0.726 -1.710
N -0.482 -0.233 -2.879
C -0.580 -0.781 -0.311
C -0.485 0.379 0.659
C 0.317 0.023 1.895
C -0.128 1.746 0.102
N -1.971 0.351 1.073
H 2.491 -1.560 0.042
H 2.133 -0.124 -0.926
H 2.577 -1.626 -1.717
H 0.395 -2.680 -0.956
H -1.199 0.495 -2.857
H -1.957 -0.698 0.560
H 0.215 0.784 2.673
H 1.368 -0.056 1.627
H -0.002 -0.942 2.285
H -0.250 2.536 0.845
H 0.913 1.739 -0.218
H -0.733 1.978 -0.773
H -2.161 0.477 2.063
H -2.531 0.996 0.522

23
product, 62 kJ/mol relative to the reactant
C 1.835 -2.111 -1.202
C 0.432 -1.598 -0.967
C -0.137 -0.555 -1.867
N -0.562 -0.358 -3.046
C 0.211 -0.165 -0.546
C 0.358 0.758 0.403
C 0.913 0.419 1.750
C -0.042 2.182 0.176
N -2.604 0.321 1.700
H 2.283 -2.465 -0.275
H 2.462 -1.315 -1.601
H 1.831 -2.932 -1.919
H -0.275 -2.331 -0.585
H -0.832 0.619 -3.156
H -2.125 -0.569 1.743
H 0.185 0.676 2.522
H 1.816 1.001 1.947
H 1.156 -0.638 1.825
H -0.822 2.462 0.886
H 0.808 2.846 0.343
H -0.410 2.337 -0.836
H -3.498 0.193 2.157
H -2.798 0.486 0.721

Changing bonds at start, saddle and product (Å; atoms numbered as listed): C5-H15 1.08, 1.63, 3.30; C6-N9 1.47, 1.54, 3.26; N9-H15 2.45, 1.17, 1.01